Lowest calculated barriers found (gas phase, electronic energies; reactants and products apart; closed-shell steps only)

{"reactant": "CC[C@](C)(F)CO[C@@H](C)O", "reactions_kj_mol": [{"product": "CC=O.CCC(C)(F)CO", "barrier": 197, "reaction_energy": 52, "error": 3, "type": "loss of acetaldehyde"}, {"product": "C.CCC(C)(F)COC=O", "barrier": 366, "reaction_energy": -3, "error": 3, "type": "loss of methane"}]}


{"reactant": "CNC1(F)NC1=C(Br)Br", "reactions_kj_mol": [{"product": "C/[NH+]=C(/F)C([NH-])=C(Br)Br", "barrier": 56, "reaction_energy": 38, "error": 3, "type": "ring opening"}, {"product": "C/[NH+]=C(\\F)C([NH-])=C(Br)Br", "barrier": 57, "reaction_energy": 0, "error": 3, "type": "ring opening"}, {"product": "C/N=C1\\NC1=C(Br)Br.F", "barrier": 213, "reaction_energy": 76, "error": 3, "type": "loss of hydrogen fluoride"}]}


{"reactant": "CN1OCC[SiH2]1", "reactions_kj_mol": [{"product": "C=C.CN1O[SiH2]1", "barrier": 211, "reaction_energy": 112, "error": 2, "type": "loss of ethylene"}, {"product": "CN[SiH2]CC=O", "barrier": 233, "reaction_energy": -172, "error": 9}, {"product": "C=N[SiH2]CCO", "barrier": 235, "reaction_energy": -115, "error": 2}, {"product": "CN1[OH+]CC[SiH-]1", "barrier": 296, "reaction_energy": 286, "error": 2, "type": "hydrogen shift"}, {"product": "C=C[SiH2]N(C)O", "barrier": 315, "reaction_energy": 41, "error": 2}]}


{"reactant": "C/C=C(\\C)C(=C=O)OC(C)C", "reactions_kj_mol": [{"product": "C=C=CC.CC(C)OC#CO", "barrier": 371, "reaction_energy": 308, "error": 2}]}


{"reactant": "N#CC(O)=S.N[C@@]12C[C@@]1(P)C2", "reactions_kj_mol": [{"product": "N[C@@]12C[C@@]1(P)C2.O=C=S.[C-]#[NH+]", "barrier": 43, "reaction_energy": 3, "error": 3}, {"product": "N#C[C@](O)(S)N[C@@]12C[C@@]1(P)C2", "barrier": 99, "reaction_energy": -35, "error": 3, "type": "addition"}, {"product": "N=C(N[C@@]12C[C@@]1(P)C2)C(O)=S", "barrier": 224, "reaction_energy": -39, "error": 3, "type": "addition"}]}


{"reactant": "C=C(/C=C/Cl)CCCC", "reactions_kj_mol": [{"product": "C=C1CC[C@H](C)[C@H]1CCl", "barrier": 255, "reaction_energy": -64, "error": 9}, {"product": "CC1(/C=C/Cl)CCCC1", "barrier": 260, "reaction_energy": -50, "error": 9}, {"product": "C=C=CCCl.C=CCC", "barrier": 302, "reaction_energy": 167, "error": 3}, {"product": "C#CC(=C)CCCC.Cl", "barrier": 324, "reaction_energy": 128, "error": 3, "type": "loss of hydrogen chloride"}]}